Easiest reactions found, calculated (gas phase, electronic energies; reactants and products apart; from a machine-learned potential)

reaction, barrier, reaction energy (kJ/mol)
CC(=O)/C(Cl)=N/N.CC1(S)C=C1 >> CC(=O)/C(Cl)=N/N[C@H]1C[C@@]1(C)S  172 ± 4  -188 ± 4
C=NC(C)(CNC)[SiH](C)C >> C/N=C(\C)[SiH](C)C.C=NC  217 ± 3  86 ± 3
C=NC(C)(CNC)[SiH](C)C >> C=N.C=NC(C)(C)[SiH](C)C  369 ± 9  73 ± 3
C=NC(C)(CNC)[SiH](C)C >> C=NC(C)CNC[SiH](C)C  386 ± 3  6 ± 3
C=C(C)OOCOO >> CC(C)=O.O=COO  50 ± 2  -319 ± 1
C=C(C)OOCOO >> CC(=O)COCOO  59 ± 9  -290 ± 1
C=C(C)OOCOO >> C=C(C)OOC=O.O  268 ± 1  -275 ± 1
COCC([SiH3])C(C)=O >> COC/C=C(/C)O[SiH3]  127 ± 2  -35 ± 2
COCC([SiH3])C(C)=O >> C=CC(C)=O.CO[SiH3]  133 ± 2  -23 ± 2
COCC([SiH3])C(C)=O >> COC/C([SiH3])=C(\C)O  252 ± 2  41 ± 2
COCC([SiH3])C(C)=O >> C=C(O)C([SiH3])COC  286 ± 3  55 ± 2
COCC([SiH3])C(C)=O >> COC/C([SiH3])=C(/C)O  291 ± 2  29 ± 2
COCC([SiH3])C(C)=O >> C[C@]1(O)COC[C@H]1[SiH3]  332 ± 2  -15 ± 2
C=C=C1CP1.N/C=C(/F)PF >> N=CC(F)(C/C=C1\CP1)PF  145 ± 3  -154 ± 3
C=NC1(C)CNCCO1 >> C/N=C(/C)CNCC=O  216 ± 3  26 ± 3
C=NC1(C)CNCCO1 >> C=NCCO/C(C)=N\C  236 ± 3  46 ± 3
C=NC1(C)CNCCO1 >> C=NC(=C)CNCCO  306 ± 3  67 ± 3
C=NC1(C)CNCCO1 >> C=NC1(C)CN1CCO  334 ± 3  96 ± 3
C=NC1(C)CNCCO1 >> C=NCC(C)(N=C)[OH+][CH2-]  424 ± 3  415 ± 3
C=NC1(C)CNCCO1 >> C[C@]12CN[C@H](CN1)CO2  449 ± 3  -50 ± 3